Isomers by computed energy, kcal/mol (gas phase, no zero-point energy; best shapes found; ±0.7 kcal/mol)

N[C@H]1O[SiH2]/C(=C/NS)[C@@H]1O  0.0
N[C@H]1O[SiH2][C@@H]([C@H]2NS2)[C@@H]1O  5.9
N=C[C@@H](O)[C@@H]([SiH2]O)[C@H]1NS1  12.8
N=C[C@@H]1[SiH2]O[C@H](N)[C@H]1[OH+][S-]  39.2